Computed reactions, easiest found (gas phase, electronic energies; products apart; closed-shell steps only)

C/C=C(\Cl)C(=O)C(CC)CF

| product | barrier (eV) | reaction energy (eV) |
|---|---|---|
| CC/C=C\F.CCC(Cl)=C=O | 3.13 ± 0.03 | 1.60 ± 0.03 |
| C/C=C(\Cl)[C@]1(O)[C@H](F)[C@H]1CC | 3.21 ± 0.09 | 0.96 ± 0.03 |
| C/C=C(\Cl)[C@@]1(O)[C@@H](CC)[C@H]1F | 3.43 ± 0.09 | 0.98 ± 0.03 |
| C[C@H]1CC[C@@H](CF)C(=O)[C@@H]1Cl | 4.00 ± 0.03 | -0.76 ± 0.03 |

C=C(OCCC)[SiH2]CC

| product | barrier (eV) | reaction energy (eV) |
|---|---|---|
| C=CC.CC[SiH2]C(C)=O | 2.24 ± 0.03 | 0.45 ± 0.03 |
| C=C[SiH](CC)OCCC | 2.83 ± 0.03 | -1.56 ± 0.03 |
| C=C(O)[SiH2]CC.C=CC | 3.06 ± 0.03 | 0.73 ± 0.03 |
| CCCCC(=O)[SiH2]CC | 3.21 ± 0.09 | -0.54 ± 0.03 |